Easiest reactions found, calculated (electronic energies, gas phase; products apart)

Start: C#CO[C@@H](C)[C@@H](C)O
1. C=C=O.C=CC(C)O; Ea = 31.6 ± 0.3 kcal/mol, energy change -12.5 ± 0.3 kcal/mol  (loss of ketene)
2. C/C=C(/C)O.C=C=O; Ea = 35.6 ± 0.3 kcal/mol, energy change -19.2 ± 0.3 kcal/mol  (loss of ketene)
3. C=C1O[C@@H](C)[C@@H](C)O1; Ea = 53.7 ± 0.3 kcal/mol, energy change -40.4 ± 0.3 kcal/mol
4. C[C@@H]1O[C]CO[C@@H]1C; Ea = 63.2 ± 0.4 kcal/mol, energy change 12.5 ± 0.3 kcal/mol
5. C[C@@H]1O[C]CC[C@H]1O; Ea = 68.8 ± 2.0 kcal/mol, energy change 6.9 ± 0.3 kcal/mol
6. C#COC(C)C=C.O; Ea = 73.3 ± 0.3 kcal/mol, energy change 16.8 ± 0.3 kcal/mol  (loss of water)

* * *

Start: C=C=C=C(C)C1=CCC1
1. C=C=C=C(C)C(=C)C=C; Ea = 36.1 ± 0.4 kcal/mol, energy change -5.6 ± 0.4 kcal/mol  (ring opening)
2. CC1=C2CCC2CC#C1; Ea = 45.0 ± 0.4 kcal/mol, energy change 16.1 ± 0.4 kcal/mol  (ring closure (ring of 6))
3. C=C=CC(=C)C1=CCC1; Ea = 71.9 ± 0.4 kcal/mol, energy change -5.9 ± 0.4 kcal/mol  ([1,3] hydrogen shift)
4. C=C1CCC=C2C(C)=C12; Ea = 95.9 ± 0.4 kcal/mol, energy change 3.1 ± 0.4 kcal/mol

* * *

Start: C[C@@]12N[C@@H]1OC(=O)S2
1. CC(=S)C=N.O=C=O; Ea = 40.7 ± 0.6 kcal/mol, energy change -14.8 ± 0.6 kcal/mol  (loss of carbon dioxide)
2. CC(=S)C1NC(=O)O1; Ea = 60.9 ± 0.6 kcal/mol, energy change -1.0 ± 0.6 kcal/mol
3. CC1N=COC(=O)S1; Ea = 64.6 ± 0.6 kcal/mol, energy change -11.5 ± 0.6 kcal/mol
4. CC1=NCOC(=O)S1; Ea = 70.6 ± 0.6 kcal/mol, energy change -13.7 ± 0.6 kcal/mol